Calculated reactions, lowest barriers found (gas phase, no zero-point energy; relative to separate molecules; machine-learned potential, ±0.8 kcal/mol)

{"reactant": "O=C=CCB(O)O.c1cc[nH]c1", "reactions_kcal_mol": [{"product": "OB(O)C/C=C1\\O[C@H]2C=C[C@@H]1N2", "reaction_energy": 5.9, "barrier": 18.1, "type": "[4+2] cycloaddition"}]}